[R]C1CO1 with hydrogen bromide: calculated barriers against R (electronic energies, gas phase; relative to separate molecules; lowest routes found; from a machine-learned potential)

R = fluoro: Br.FC1CO1 → OCC(F)Br

| R | barrier (kcal/mol) | reaction energy (kcal/mol) |
|---|---|---|
| cyclobutyl | 21.1 ± 0.6 | -33.8 ± 0.6 |
| trifluoromethyl | 37.4 ± 0.6 | -31.6 ± 0.6 |
| methyl | 23.7 ± 0.4 | -33.4 ± 0.4 |
| formyl | 32.9 ± 0.4 | -33.1 ± 0.5 |
| H | 29.2 ± 0.3 | -35.0 ± 0.3 |
| methoxymethyl | 27.5 ± 0.5 | -34.2 ± 0.5 |
| vinyl | 17.9 ± 0.4 | -32.6 ± 0.5 |
| trifluoromethoxy | 27.9 ± 0.6 | -29.3 ± 0.6 |
| 4-(trifluoromethyl)phenyl | 20.2 ± 1.0 | -31.7 ± 1.0 |
| fluoro | 30.4 ± 0.4 | -28.6 ± 0.4 |
| hydroxymethyl | 22.1 ± 0.4 | -32.6 ± 0.4 |
| difluoromethyl | 34.6 ± 0.5 | -32.9 ± 0.5 |
| propargyl | 26.3 ± 0.5 | -33.5 ± 0.5 |
| carboxymethyl | 27.0 ± 0.6 | -33.9 ± 0.6 |
| cyanomethyl | 30.6 ± 0.5 | -33.0 ± 0.5 |